Computed reactions and their energies (electronic energies, gas phase; machine-learned potential, ±0.5 kcal/mol)

reactant: ClC1=C[O:1][CH2:2]C=C1
product: Cl/C(C=[O:1])=C/C=[CH2:2]
bonds: broken O1–C2
reaction energy: 0.3 kcal/mol

reactant: ClC1=[CH:1]O[CH2:2]C=C1
product: ClC1=CC=[CH:2]O[CH2:1]1
bonds: broken C2–H3; formed C1–H3
reaction energy: -2.9 kcal/mol

reactant: Cl[C:1]1=[CH:2]O[CH2:3]C=[CH:4]1
product: Cl[C@H:1]1[C@@H:2]2O[CH:3]=C[C@H:4]12
bonds: broken C3–H5; formed C1–H5, C2–C4
reaction energy: 11.6 kcal/mol

reactant: ClC1=[CH:1]O[CH2:2][CH:3]=C1
product: ClC1=C[CH2:3][C@H:2]2O[C@@H:1]12
bonds: broken C2–H4; formed C1–C2, C3–H4
reaction energy: 8.2 kcal/mol